Isomers by computed energy, kcal/mol (gas phase, electronic energies; best shapes found; machine-learned potential, ±0.5 kcal/mol)

CC(CCl)CC=O  0.0
CC(/C=C/O)CCl  9.6
CC/C=C\C(O)Cl  11.1

---

N[C@H]1CC[C@@H](N)C1  0.0
CC(CN)CC=N  9.9
C=C(CN)CCN  16.4
NC[C@@H]1C[C@H](N)C1  18.3